Calculated reactions and barriers (electronic energies, gas phase; products apart; ±0.3 kcal/mol)

C1C[C@H]2O[C@@H]1[O:3][C@@H:2]2[OH:1]>>C1C[C@H]([CH:2]=[O:1])O[C@@H]1[OH:3]
broken O1–H4, C2–O3; formed O3–H4
ΔE = 1.7 kcal/mol, activation energy 44.3 kcal/mol

O[C@H]1[C@@H]2C[CH2:3][C@@H:2](O2)[O:1]1>>OC(C1C[CH:3]=[CH:2]O1)[OH:1]
broken O1–C2, C3–H4; formed O1–H4
ΔE = 8.8 kcal/mol, activation energy 60.4 kcal/mol

O[C@@H]1O[C@H:1]2[CH2:2]C[C@@H]1[O:3]2>>O[C@@H]1O[CH:1]=[CH:2]C[C@@H]1[OH:3]
broken C1–O3, C2–H4; formed O3–H4
ΔE = 5.4 kcal/mol, activation energy 72.1 kcal/mol

C1C[C@@H]2O[C@H]1O[C@H:2]2[OH:1]>>C1C[C@@H]2O[C@H]1O[C:2]2=[O:1].[H:3][H:4]
broken O1–H3, C2–H4; formed H3–H4
ΔE = 15.2 kcal/mol, activation energy 89.4 kcal/mol

O[C@H]1[C@@H]2C[CH2:3][C@@H:2](O2)[O:1]1>>O[C@H]1[C@@H]2C[C@H:3]([O:1]1)[CH2:2]O2
broken O1–C2, C3–H4; formed O1–C3, C2–H4
ΔE = 8.3 kcal/mol, activation energy 92.8 kcal/mol